Easiest reactions found, calculated (electronic energies, gas phase; products apart; from a machine-learned potential, ±2 kJ/mol)

{
  "reactant": "CO[C@]1(N)C[C@@H](Cl)[C@](C)(Cl)O1",
  "reactions_kj_mol": [
    {
      "product": "COC(=N)C[C@@H](Cl)[C@@](C)(O)Cl",
      "barrier": 187,
      "reaction_energy": 10
    },
    {
      "product": "CO[C@]1(N)C=C[C@](C)(Cl)O1.Cl",
      "barrier": 266,
      "reaction_energy": 87,
      "type": "loss of hydrogen chloride"
    },
    {
      "product": "C=C(Cl)[C@H](Cl)C[C@](N)(O)OC",
      "barrier": 305,
      "reaction_energy": 73
    }
  ]
}

{
  "reactant": "CC/C=C\\C=N/C",
  "reactions_kj_mol": [
    {
      "product": "C=N/C=C\\CCC",
      "barrier": 157,
      "reaction_energy": -5,
      "type": "[1,5] hydrogen shift"
    }
  ]
}

{
  "reactant": "B/C=C\\CC1=CCC1",
  "reactions_kj_mol": [
    {
      "product": "B/C=C\\CC(=C)C=C",
      "barrier": 153,
      "reaction_energy": -39,
      "type": "ring opening"
    },
    {
      "product": "B[C@H]1CC=C2CC[C@@H]21",
      "barrier": 233,
      "reaction_energy": -16
    },
    {
      "product": "BC[C@H]1C[C@@]12C=CC2",
      "barrier": 258,
      "reaction_energy": 57
    },
    {
      "product": "BC[C@H]1CC2=CC[C@H]21",
      "barrier": 263,
      "reaction_energy": 134
    }
  ]
}